Calculated reaction path (electronic energies, gas phase; ±0.6 kcal/mol)

C=C1CN/C1=N\NS → C=C1CN/C1=[NH+]\N[S-] ([1,3] hydrogen shift)

15
reactant, positions in Å
C 2.24 0.68 0.94
C 1.26 0.44 0.08
C 1.14 0.18 -1.41
N -0.33 0.21 -1.22
C -0.21 0.29 0.17
N -1.01 0.25 1.16
N -2.37 0.08 0.82
S -2.82 -1.34 -0.03
H 2.02 0.82 1.99
H 3.27 0.73 0.62
H 1.51 0.95 -2.08
H 1.52 -0.80 -1.71
H -0.98 -0.42 -1.66
H -2.88 0.12 1.69
H -2.31 -2.28 0.79

15
transition state, 33.3 kcal/mol above the reactant
C 2.12 -0.07 1.05
C 1.20 0.21 0.13
C 1.17 0.56 -1.36
N -0.30 0.68 -1.18
C -0.27 0.25 0.10
N -1.22 -0.07 0.92
N -2.51 -0.21 0.25
S -2.70 -1.94 0.62
H 1.83 -0.31 2.06
H 3.17 -0.06 0.80
H 1.65 1.49 -1.64
H 1.47 -0.25 -2.01
H -1.06 0.57 -1.82
H -3.16 0.28 0.86
H -1.34 -1.22 1.39

15
product, 23.9 kcal/mol relative to the reactant
C 2.14 -0.13 1.02
C 1.21 0.16 0.12
C 1.16 0.52 -1.37
N -0.31 0.63 -1.17
C -0.26 0.21 0.10
N -1.24 -0.07 0.90
N -2.52 -0.24 0.27
S -2.88 -1.97 0.40
H 1.86 -0.37 2.03
H 3.18 -0.12 0.76
H 1.62 1.46 -1.66
H 1.44 -0.29 -2.03
H -1.10 0.56 -1.78
H -3.16 0.26 0.86
H -1.08 -0.68 1.71

Bond lengths, start to saddle to product (Å; atoms in order): S8–H15 1.35, 1.72, 2.57; N6–H15 2.87, 1.25, 1.02


CN(C)C1CO1.[Br-] → CN(C)C(O)[CH-]Br

16
reactant, positions in Å
O 1.28 0.35 1.69
C -0.16 0.40 1.86
C 0.47 0.62 0.55
Br -0.74 3.73 -1.06
N 0.52 -0.35 -0.49
C -0.40 -0.01 -1.57
C 0.37 -1.72 -0.07
H -0.52 1.26 2.42
H -0.61 -0.55 2.09
H 0.50 1.63 0.17
H -0.16 -0.61 -2.45
H -0.32 1.05 -1.80
H -1.44 -0.21 -1.29
H -0.68 -1.97 0.20
H 1.00 -1.91 0.79
H 0.67 -2.38 -0.88

16
transition state, 68.8 kcal/mol above the reactant
O 1.36 0.08 1.67
C -0.42 0.34 1.79
C 0.46 0.49 0.61
Br -0.75 3.74 -0.22
N 0.46 -0.38 -0.52
C -0.23 0.23 -1.65
C -0.06 -1.71 -0.25
H -0.50 1.31 2.28
H 0.63 -0.53 2.21
H 0.68 1.51 0.31
H -0.01 -0.34 -2.55
H 0.11 1.26 -1.77
H -1.32 0.27 -1.51
H -1.13 -1.72 -0.03
H 0.46 -2.16 0.59
H 0.12 -2.33 -1.13

16
product, 40.7 kcal/mol relative to the reactant
O 1.70 0.13 1.44
C -0.55 0.60 1.66
C 0.58 0.59 0.65
Br -2.21 1.35 0.74
N 0.44 -0.27 -0.52
C 0.01 0.38 -1.73
C -0.28 -1.51 -0.29
H -0.34 1.43 2.34
H 1.25 -0.34 2.16
H 0.89 1.56 0.25
H 0.26 -0.25 -2.59
H 0.55 1.32 -1.84
H -1.06 0.60 -1.76
H -1.36 -1.37 -0.18
H 0.09 -1.97 0.62
H -0.09 -2.18 -1.13

Bond lengths, start to saddle to product (Å; atoms in order): O1–C2 1.45, 1.80, 2.30; C2–H9 1.08, 1.42, 2.09; O1–H9 2.13, 1.10, 0.97; C2–Br4 4.46, 3.96, 2.04